Loss of acetic acid, calculated barrier and reaction energy (gas phase, electronic energies; products apart; closed-shell steps only; machine-learned potential)

(barrier, reaction energy; kJ/mol)
- C/C=C(\O)C(C)(O)O → C/C=C\O.CC(=O)O: 328 ± 2, 6 ± 1
- C=C(OC(C)=O)C1CC1 → C=C=C1CC1.CC(=O)O: 279 ± 2, 149 ± 2
- CC(O)(O)C(=O)C(=S)CO → CC(=O)O.O=C=C(S)CO: 134 ± 3, 9 ± 3
- C/C=C(\OC(C)=O)C1CC1 → CC(=O)O.CC=C=C1CC1: 285 ± 2, 152 ± 2
- CC(=O)O/C=C/C1CC1 → C#CC1CC1.CC(=O)O: 257 ± 2, 108 ± 2